Addition, calculated reaction energy and barrier (gas phase, electronic energies; relative to separate molecules; closed-shell steps only; machine-learned potential)

(reaction energy, barrier; kcal/mol)
N=CC[SiH2]O.N[C@]12C[C@H]1P2 | N[C@]12C[C@H]1P2NCC[SiH2]O | -21.1 ± 0.7 | 48.5 ± 0.7
C=CC(=O)N=N.CNC1CC1=O | C=C/C(O)=N/NCNC1CC1=O | -27.6 ± 0.8 | 38.4 ± 1.0
NC1C=C1Br.NC1CCCP1 | N[C@H]1[C-](Br)[C@H]1[NH2+][C@@H]1CCCP1 | 7.0 ± 0.8 | 21.9 ± 0.8
C=C(Cl)C(C)O.NCOC#CO | C[C@H](O)[C@H](Cl)COC#COCN | -14.4 ± 0.8 | 53.5 ± 0.8
CSCCC=O.C[C@H]1S[C@@H]1O | CSCC[C@@H](O)O[C@H]1S[C@@H]1C | -15.2 ± 0.8 | 35.1 ± 0.8
C/C=C(/O)CS.NSC1(O)CC1 | CCC(O)(CS)NSC1(O)CC1 | -22.8 ± 0.8 | 51.3 ± 0.8
C=C/C=C(/C)O.O/N=C(/O)C=S | C/C(O)=C/[C@H](C)[C@](O)(C=S)N=O | -5.7 ± 0.8 | 26.6 ± 0.9
N/N=C/Cl.S=CC1=CC1 | [S-]/C=C1/CC1[NH2+]/N=C/Cl | -9.5 ± 0.6 | 4.0 ± 0.6
O=CP(Cl)#[N+][S-].OCCC1CN1 | O[C@H](OCC[C@H]1CN1)P(Cl)#[N+][S-] | -12.4 ± 2.2 | 32.1 ± 2.2
CC(S)/C=C/F.COC=N | CO/C=N/[C@H](CF)[C@@H](C)S | -21.3 ± 0.7 | 67.3 ± 0.8